Computed reactions and barriers (electronic energies, gas phase; reactants and products apart; closed-shell steps only; from a machine-learned potential)

C[CH:4](O)C#[CH:3].O/[CH:1]=[CH:2]\CS>>C[C:4](O)=C=[CH:3][CH:2](CS)[CH2:1]O
broken C4–H5; formed C1–H5, C2–C3
Ea = 148 ± 3 kJ/mol   reaction energy -104 ± 3 kJ/mol

C[CH:4](O)C#[CH:3].O/[CH:1]=[CH:2]\CS>>C[C:4](O)=C=[CH:3][CH:1](O)[CH2:2]CS
broken C4–H5; formed C1–C3, C2–H5
Ea = 153 ± 3 kJ/mol   reaction energy -115 ± 3 kJ/mol

C#CC(C)[OH:3].O/[CH:1]=[CH:2]\CS>>C#C[C@H](C)[O:3][C@@H:1](O)[CH2:2]CS
broken O3–H4; formed C1–O3, C2–H4
Ea = 204 ± 3 kJ/mol   reaction energy -81 ± 3 kJ/mol

CC(O)[C:3]#[CH:2].SC/C=C\[OH:1]>>CC(O)/[CH:3]=[CH:2]/[O:1]/C=C\CS
broken O1–H4; formed O1–C2, H4–C3
Ea = 233 ± 3 kJ/mol   reaction energy -118 ± 3 kJ/mol

C#CC(C)[OH:3].O/[CH:1]=[CH:2]\CS>>C#C[C@H](C)[O:3][C@H:2](CS)[CH2:1]O
broken O3–H4; formed C1–H4, C2–O3
Ea = 243 ± 3 kJ/mol   reaction energy -56 ± 3 kJ/mol

CC(O)[C:3]#[CH:2].O/C=C\C[SH:1]>>CC(O)[C:3]([S:1]C/C=C\O)=[CH2:2]
broken S1–H4; formed S1–C3, H4–C2
Ea = 273 ± 9 kJ/mol   reaction energy -156 ± 3 kJ/mol

ON=[C:1]=C1O[CH:2]=C[CH2:3][S:4]1>>O/N=[C:1]1/C(=[S:4])O[CH:2]1C=[CH2:3]
broken C3–S4; formed C1–C2
Ea = 177 ± 3 kJ/mol   reaction energy -52 ± 3 kJ/mol

O=N[C:4](CF)=[NH:3].SC(=[CH2:1])[SH:2]>>O=N[C:4](CF)([CH2:1]C(S)=[S:2])[NH2:3]
broken S2–H5; formed C1–C4, H5–N3
Ea = 43 ± 3 kJ/mol   reaction energy -126 ± 3 kJ/mol

N=C(CF)[N:3]=[O:4].SC(=[CH2:1])[SH:2]>>N=C(CF)[N:3]([CH2:1]C(S)=[S:2])[OH:4]
broken S2–H5; formed C1–N3, H5–O4
Ea = 66 ± 3 kJ/mol   reaction energy -161 ± 3 kJ/mol

CC(Cl)C(O[CH2:1]C)=[C:2]=S>>CC(Cl)C(/[O+]=[CH:1]/C)=[CH:2]\[S-]
broken C1–H3; formed C2–H3
Ea = 147 ± 3 kJ/mol   reaction energy +97 ± 9 kJ/mol

CC(Cl)[C:3](=C=[S:4])[O:2][CH2:1]C>>CC(Cl)[C:3]#C[SH:4].C[CH:1]=[O:2]
broken C1–H5, O2–C3; formed S4–H5
Ea = 218 ± 3 kJ/mol   reaction energy +70 ± 3 kJ/mol

CCO[C:1](=C=[S:2])[CH:3](Cl)[CH3:4]>>CCO[C:1]#C[SH:2].Cl[CH:3]=[CH2:4]
broken C1–C3, C4–H5; formed S2–H5
Ea = 269 ± 3 kJ/mol   reaction energy +187 ± 3 kJ/mol

CCOC(=C=S)[CH:1]([CH3:2])[Cl:3]>>CCOC(=C=S)[CH2:1][CH2:2][Cl:3]
broken C1–Cl3, C2–H4; formed C1–H4, C2–Cl3
Ea = 283 ± 3 kJ/mol   reaction energy +2 ± 3 kJ/mol

CCOC(=[C:1]=S)[CH:2](Cl)[CH3:3]>>CCO/C([C:1](=S)[CH3:3])=[CH:2]\Cl
broken C2–C3; formed C1–C3
Ea = 308 ± 3 kJ/mol   reaction energy -34 ± 3 kJ/mol